[R]C1CS1: calculated barriers against R (gas phase, electronic energies; closed-shell steps only; lowest routes found)

R = methylthio: CSC1CS1 → CS/C=C/S

| R | barrier (kJ/mol) | reaction energy (kJ/mol) |
|---|---|---|
| dimethylamino | 178 ± 2 | 4 ± 2 |
| amino | 185 ± 1 | 4 ± 1 |
| 4-aminophenyl | 194 ± 9 | 3 ± 3 |
| 4-methoxyphenyl | 198 ± 9 | 4 ± 3 |
| phenyl | 202 ± 9 | 4 ± 3 |
| methylthio | 202 ± 2 | 5 ± 1 |
| isopropenyl | 204 ± 9 | -6 ± 2 |
| 4-cyanophenyl | 204 ± 9 | 2 ± 3 |
| 4-(trifluoromethyl)phenyl | 205 ± 9 | 3 ± 4 |
| hydroxy | 205 ± 1 | 2 ± 1 |
| 4-pyridyl | 207 ± 9 | 3 ± 3 |
| methoxy | 208 ± 2 | 13 ± 1 |
| phenoxy | 213 ± 9 | 12 ± 3 |
| acetyl | 216 ± 9 | 0 ± 2 |
| acetoxy | 218 ± 9 | 4 ± 2 |
| cyclopropyl | 226 ± 9 | 11 ± 2 |
| trifluoromethoxy | 229 ± 9 | 10 ± 2 |
| dihydroxyboryl | 232 ± 9 | 8 ± 2 |
| oxiranyl | 233 ± 9 | 10 ± 2 |
| silyl | 234 ± 8 | 4 ± 1 |
| fluoro | 236 ± 8 | 10 ± 1 |
| H | 241 ± 8 | 9 ± 1 |
| 2-hydroxyethyl | 242 ± 9 | 13 ± 2 |
| tert-butyl | 243 ± 9 | 15 ± 2 |
| 2-oxopropyl | 245 ± 9 | 15 ± 2 |
| methoxymethyl | 250 ± 9 | 14 ± 2 |